Easiest reactions found, calculated (gas phase, no zero-point energy; products apart; closed-shell steps only; ±0.7 kcal/mol)

**CS(=O)(=O)COS(C)(=O)=O**

| product | barrier (kcal/mol) | reaction energy (kcal/mol) |
|---|---|---|
| CS(=O)(=O)OC=S(C)(=O)O | 59.3 | 46.6 |
| C=S(=O)(O)OCS(C)(=O)=O | 76.2 | 42.9 |

**C[C@H]1CO[C@@](C)(N)O1**

| product | barrier (kcal/mol) | reaction energy (kcal/mol) |
|---|---|---|
| CC(=N)OC(C)CO | 48.5 | 2.3 |
| C=C(N)OC(C)CO | 51.2 | 17.3 |
| CC(=N)OCC(C)O | 53.4 | 3.3 |
| C=CCOC(C)(N)O | 69.5 | 13.9 |
| CC(C)=O.CC(N)=O | 82.1 | -8.5 |

**CS(=O)(=O)OCCC(=O)O**

| product | barrier (kcal/mol) | reaction energy (kcal/mol) |
|---|---|---|
| C=CC(=O)O.CS(=O)(=O)O | 40.5 | 16.7 |
| C=S(=O)(O)OCCC(=O)O | 70.2 | 48.9 |
| CCOS(C)(=O)=O.O=C=O | 77.6 | -4.7 |
| CS(=O)(=O)OCC=C=O.O | 80.9 | 39.6 |